Calculated relative energies of isomers, eV (gas phase, no zero-point energy; best shapes found; from a machine-learned potential, ±0.02 eV)

C[SiH2]C#CCCl < C=C=C(Cl)[SiH2]C < C[SiH2]C1=C(Cl)C1
0.00, 0.21, 0.93

C=CC1=C(CCC)C1Cl < C/C=C1\C(=C\CC)C1Cl < C/C=C1/[C@@H](Cl)[C@]12C[C@@H]2C < CCCC1=CC/1=C\CCl < CCC[C@@]12CC=C1[C@@H]2Cl
0.00, 0.16, 0.36, 0.46, 2.01

C/C(N)=C/C#N < CC(=N)CC#N < CC(=N)C=C=N < C=C(N)C=C=N < CC(N)=C=C=N < C=C([NH3+])[CH-]C#N
0.00, 0.25, 1.18, 1.39, 1.74, 2.25

CC[C@@]12C=C[C@@H]1S2 < CCC(S)=C1C=C1 < CC[C@@]1(S)C2=C[C@H]21
0.00, 0.79, 1.65

O=C=NCCNC=O < N#COCCNC=O < N#COC1NCCO1 < N#CO/C=N/CCO < N#CO/C=N\CCO
0.00, 1.13, 1.56, 2.08, 2.14

C=C(BC)/C([SiH3])=N\C < CBC1=C([SiH3])N(C)C1 < C=N[C@@]1([SiH3])C[C@@H]1BC < CBC1(C)[SiH2]/C1=N/C < C/N=C(/[SiH3])C1CB1C < C=C(BC)C(=[SiH2])NC
0.00, 0.23, 0.31, 0.35, 0.46, 0.66